Isomers, calculated energies in kJ/mol (electronic energies, gas phase; best shapes found; ±3 kJ/mol)

isomer,energy
CCO[C@@]1(C)C[C@@H](Cl)C1=O,0
CCO[C@@]1(C)C[C@H](Cl)C1=O,1
C=C(C)/C(=C/Cl)OOCC,271
CCOOC1=C(C)CC1Cl,280

isomer,energy
C=C(CC)C(=N)F,0
C=C(F)C(=N)CC,35
CC[C@@]12C[C@]1(F)N2,260

isomer,energy
CC1=N[C@H](SC(=O)Br)[C@@H](C)S1,0
C[C@@H]1C=N[C@@](C)(OC(=S)Br)S1,106
C/C(=N\[C@H]1S[C@@H]1C)OC(=S)Br,176

isomer,energy
CC1N=CC(=O)O1,0
CC1[NH+]=C=C([O-])O1,164
C[C@@]12N[C@@H]1C(=O)O2,180
C/C=[NH+]\C1=C([O-])O1,335